Computed activation energies (electronic energies, gas phase; relative to separate molecules; closed-shell steps only)

**C=NCN.NN**

| product | barrier (kcal/mol) | kind |
|---|---|---|
| NCNCNN | 42.5 ± 0.4 | addition |
| NCN(N)CN | 65.8 ± 2.1 |  |